Isomers by computed energy, kJ/mol (gas phase, no zero-point energy; best shapes found)

NC=C=C1CNNC=N1  0
C#CC1=NC(N)NNC1  29 ± 3
C#CC(=C)/N=C(/N)NN  41 ± 3
C#CC(=C/NN)/N=C\N  44 ± 3
C#CC(=N)CNNC=N  49 ± 3
C#C/C(CNN)=N/C=N  95 ± 3
C=C=C1CN=[NH+]C(N)[N-]1  183 ± 9
C#CC1=NC([NH3+])[N-]NC1  238 ± 3

---

CC#C/C=C/CC(C=S)CC  0
C=CC=C=C(C)C(C=S)CC  4 ± 3
C=CC(C#CC)S/C=C/CC  28 ± 3

---

O=NO[C@@H]1C[C@@H]2CC[C@@H](C2)C1  0
O=NC[C@H]1O[C@H]2CCC[C@@H]1C2  11 ± 3
C=C[C@@H]1CCC[C@H](ON=O)C1  52 ± 3

---

C=C[C@@H]1S[C@@H](C)OC1=O  0
O=C(O)/C=C/CCC=S  17 ± 3
C=CSC(C=C)C(=O)O  46 ± 3
C=C/C=C(/O)OCC=S  172 ± 3

---

CS[C@@H]1CCC[C@@H](ON=O)C1  0
CSC(CCCC=O)CN=O  46 ± 3
CSC(CC=O)CCCN=O  47 ± 3

---

CO/C(NNC=O)=C(/C)O  0
COC1=C(O)CNNC1O  34 ± 3
CO[C@]1(C(C)=O)NN[C@@H]1O  52 ± 3
C=C(O)C(C=O)(NN)OC  80 ± 3
C=C(O)[C@@]1(OC)NN[C@@H]1O  100 ± 3